Addition, calculated (electronic energies, gas phase; relative to separate molecules; closed-shell steps only; ±2 kJ/mol)

(reaction energy; kJ/mol)
- C=CC.O=[N+]([O-])O → CC(C)O[N+](=O)[O-]: -87
- C=C(C)S.C=CC(=C)C → C=C(C)CCCC(C)=S: -103
- C/C=C/C=O.C=P → C=PO/C=C\CC: -106
- C/C=C\CC(C)=O.O=CO → CC(=O)CCC(C)OC=O: -73
- C=CC=C.S → C/C=C\CS: -77
- C=C/C=C/NC(C)=O.P → CC(=O)NC/C=C\CP: -73
- C=C(C)C1CO1.F → CC(C)(F)C1CO1: -70
- C=C/C=C\NC(C)=O.[SiH4] → CC(=O)N/C=C\C(C)[SiH3]: -112
- C#[N+][O-].C=C/C=C/C(=C)C → C=C/C=C(\ON=C)C(=C)C: -93
- C=CC.[N-]=[N+]=N → C=CC[N+](=N)[NH-]: +38
- C=C/C=C/C1CC1.CC(=O)O → C=CCC(OC(C)=O)C1CC1: -48
- C/C=C/c1ccccc1.C=CO → C=COC(CC)c1ccccc1: -60
- C/C=C\CO.[SiH4] → CC([SiH3])CCO: -120
- C/C=C\c1ccncc1.F → CC(F)/C=C1/C=CN=CC1: +69
- C=C/C=C\C(C)=O.c1ccoc1 → C=C/C=C\C(=O)CC1C=CCO1: -14